Computed activation energies (electronic energies, gas phase; machine-learned potential, ±0.5 kcal/mol)

{
 "reactant": "FC(Cl)(Br)CCS",
 "reactions_kcal_mol": [
  {
   "product": "Br.F/C(Cl)=C\\CS",
   "barrier": 54.0,
   "type": "loss of hydrogen bromide"
  },
  {
   "product": "Cl.F/C(Br)=C\\CS",
   "barrier": 59.8,
   "type": "loss of hydrogen chloride"
  },
  {
   "product": "F.SC/C=C(/Cl)Br",
   "barrier": 68.6,
   "type": "loss of hydrogen fluoride"
  },
  {
   "product": "F.SC/C=C(\\Cl)Br",
   "barrier": 69.4,
   "type": "loss of hydrogen fluoride"
  },
  {
   "product": "C=CC(F)(Cl)Br.S",
   "barrier": 75.6,
   "type": "loss of hydrogen sulfide"
  },
  {
   "product": "FC(Br)(CS)CCl",
   "barrier": 82.8
  }
 ]
}